Computed reactions and their energies (gas phase, electronic energies; reactants and products apart; closed-shell steps only; from a machine-learned potential)

product, reaction energy (kcal/mol)

Reactions of CC(=O)C(C)/C=C(/C)O
CC(=O)[C@@H]1[C@H](C)[C@]1(C)O	9.7 ± 0.4
C/C=C\C(C)=O.CC=O	22.9 ± 0.4  (loss of acetaldehyde)
CC(=O)CC(C)C(C)=O	-8.8 ± 0.4  ([1,3] hydrogen shift)
C.CC(=O)/C=C/C(C)=O	12.8 ± 0.4  (loss of methane)
C/C(O)=C/C(C)=C(/C)O	10.4 ± 0.4  ([1,3] hydrogen shift)

Reactions of CC(=O)O[C@@](C)(O)[Si@@H](C)O
CC(=O)O.CC(=O)[SiH](C)O	10.2 ± 0.7  (loss of acetic acid)
C[C@H]1O[C@@](C)(O)[Si@@](C)(O)O1	-24.0 ± 0.7
C[Si@H]1O[C@@](C)(O)O[C@@]1(C)O	9.3 ± 0.7

Reactions of C/N=N/C=N/O.OC1NC=C1Cl
CN(N/C=N/O)C(Cl)(C=N)C=O	-35.0 ± 0.8
C/N=N/[C@@H](N=O)[C@@H]1N[C@H](O)[C@H]1Cl	-16.9 ± 0.8  (addition)

Reactions of BC[SiH2]C=O.FC1(CS)CN1
BC[Si@@H](C=O)NC[C@@H](F)CS	-55.2 ± 0.8

Reactions of C/C(=C/S)C/C(C)=C/Cl
C[C@@H]1C[C@@](C)(C=S)[C@H]1Cl	2.5 ± 0.6
CC1=CSC(C)(CCl)C1	-20.3 ± 0.6

Reactions of C[C@@H]1[C@@H](C)C12CCN2C
C=C1[C@H](C)[C@H]1C.C=NC	23.3 ± 0.6  (retro-[2+2] cycloaddition)
C/C=C1/C(C)CCN1C	-31.1 ± 0.6

Reactions of CON(C)C(Cl)C(C)C
COC(C(C)C)N(C)Cl	-2.8 ± 0.6
C/N=C(/Cl)C(C)C.CO	-17.0 ± 0.6  (loss of methanol)

Reactions of CPCC=O.N=CC=C=CO
CPCC1NC=C/C(=C\O)O1	-37.6 ± 0.8  ([4+2] cycloaddition)
CPC[C@@H](O)[C@H](C#CO)C=N	-5.3 ± 0.8  (addition)